Computed reactions, easiest found (electronic energies, gas phase; ±0.6 kcal/mol)

B[C@H](F)[C@H](CN)SC
1. CS[C@H]1C[NH2+][BH2-][C@@H]1F; barrier 1.4 kcal/mol, ΔE = -32.8 kcal/mol
2. CS[C@@]1(C[NH3+])[BH2-][C@@H]1F; barrier 54.8 kcal/mol, ΔE = +18.0 kcal/mol